Calculated reactions, lowest barriers found (gas phase, no zero-point energy; reactants and products apart)

**C[Si]1(CO)CON1**
- C=O.C[Si](=N)CO: activation energy 29.4 ± 2.1 kcal/mol, ΔE = -9.8 ± 0.5 kcal/mol
- C/[Si](=C\ON)CO: activation energy 75.5 ± 0.5 kcal/mol, ΔE = +36.3 ± 0.5 kcal/mol

**C=[N+](C)[O-].O=C(F)CC1CCC1**
- CN(O)CF.O=C=CC1CCC1: activation energy 38.6 ± 0.8 kcal/mol, ΔE = +21.0 ± 0.8 kcal/mol

**C=NC1=CC12CO2**
- C=N[C]/C=C1\CO1: activation energy 21.5 ± 0.5 kcal/mol, ΔE = -6.7 ± 0.5 kcal/mol
- C1=C2COCN=C12: activation energy 28.6 ± 0.5 kcal/mol, ΔE = -10.7 ± 0.5 kcal/mol
- C=NC1=CC1C=O: activation energy 34.7 ± 0.5 kcal/mol, ΔE = -28.1 ± 0.5 kcal/mol
- C=NC1=CCC1=O: activation energy 43.2 ± 2.1 kcal/mol, ΔE = -60.4 ± 0.5 kcal/mol

**CN(C#N)C#CC1=NCC1**
- C=NC(=C)C#CN(C)C#N: activation energy 35.4 ± 0.7 kcal/mol, ΔE = -2.8 ± 0.7 kcal/mol
- CN1CCC1=C=C=NC#N: activation energy 75.4 ± 0.7 kcal/mol, ΔE = -13.7 ± 0.7 kcal/mol
- CN(C#N)C=C=C1CC=N1: activation energy 78.8 ± 0.8 kcal/mol, ΔE = -3.6 ± 0.7 kcal/mol
- C[N+](=C=CC1=CC[N-]1)C#N: activation energy 99.1 ± 0.7 kcal/mol, ΔE = +49.8 ± 2.1 kcal/mol